Addition, calculated barrier and reaction energy (gas phase, electronic energies; relative to separate molecules; closed-shell steps only; machine-learned potential)

(barrier, reaction energy; eV)
- P.c1coc(C2CC2)c1 → P[C@@H]1C=C[C@@H](C2CC2)O1: 1.90 ± 0.03, -0.04 ± 0.03
- NO.O=Cc1ccccc1 → O=CC1=CCC(NO)C=C1: 2.66 ± 0.03, 0.55 ± 0.03
- BC.CC(C)(C)c1ccco1 → CBC1CC=C(C(C)(C)C)O1: 0.23 ± 0.03, -0.68 ± 0.03
- O=CCC(=O)O.c1ccoc1 → O=C(O)CC(=O)C1C=CCO1: 1.96 ± 0.02, -0.40 ± 0.02
- CC#CC=O.NO → C/[C-]=C(/C=O)[NH2+]O: 1.10 ± 0.02, 1.06 ± 0.02
- C=P.Nc1ccc(-c2ccco2)cc1 → C=P[C@@H]1C=C[C@@H](c2ccc(N)cc2)O1: 1.60 ± 0.04, -0.05 ± 0.04
- C=CC(=C)OC.O=C[SiH3] → C=C(OC)C(C)OC=[SiH2]: 1.70 ± 0.03, 0.31 ± 0.03
- CS(=O)(=O)c1ccco1.P → CS(=O)(O)=C1OC=CC1P: 2.71 ± 0.03, 1.95 ± 0.03
- Br.N#Cc1ccc(C=O)cc1 → N#C[C@@H]1C=CC(C=O)=C[C@H]1Br: 2.29 ± 0.04, 0.69 ± 0.04
- C=CO.Fc1ccco1 → O=CCC1CC=C(F)O1: 1.47 ± 0.03, -0.84 ± 0.03
- CNC.NC=O → CNCC(N)O: 3.46 ± 0.02, -0.17 ± 0.02
- C#N.CS(=O)(=O)C=O → C=S(=O)(C=O)OC=N: 2.48 ± 0.03, 1.72 ± 0.02
- Br.Fc1ccco1 → FC1(Br)C=CCO1: 0.82 ± 0.02, -0.41 ± 0.02
- C=P.COc1ccco1 → C=PC1C=C(OC)OC1: 1.82 ± 0.09, -0.53 ± 0.03
- C=C=C1NNS1.CC/C(O)=C\O → C=C(O/C(=C/O)CC)C1NNS1: 2.73 ± 0.04, -1.33 ± 0.04